Calculated reactions, lowest barriers found (gas phase, no zero-point energy; reactants and products apart; closed-shell steps only; machine-learned potential)

{
  "reactant": "CC/N=C/ON",
  "reactions_kj_mol": [
    {
      "product": "CCN(N)C=O",
      "reaction_energy": -138,
      "barrier": 194,
      "error": 2,
      "type": "[1,3] shift of a group"
    }
  ]
}

{
  "reactant": "C1=CCC=C1.CC/C=C/CCl",
  "reactions_kj_mol": [
    {
      "product": "CC[C@@H]1[C@@H](CCl)[C@H]2C=C[C@@H]1C2",
      "reaction_energy": -121,
      "barrier": 87,
      "error": 3,
      "type": "[4+2] cycloaddition"
    },
    {
      "product": "CC[C@@H]1[C@@H](CCl)[C@@H]2C=C[C@H]1C2",
      "reaction_energy": -119,
      "barrier": 93,
      "error": 3,
      "type": "[4+2] cycloaddition"
    },
    {
      "product": "C/C=C\\[C@@H](CCl)[C@@H]1C=CCC1",
      "reaction_energy": -82,
      "barrier": 149,
      "error": 3,
      "type": "addition"
    },
    {
      "product": "CCC(CCCl)C1=CCC=C1",
      "reaction_energy": -106,
      "barrier": 378,
      "error": 3,
      "type": "addition"
    }
  ]
}

{
  "reactant": "CS[C@@](N)(F)[C@](N)(O)C(C)=S",
  "reactions_kj_mol": [
    {
      "product": "CSC(N)(F)C(=O)C(C)=S.N",
      "reaction_energy": 66,
      "barrier": 177,
      "error": 3,
      "type": "loss of ammonia"
    },
    {
      "product": "CS[C@@](N)(F)[C@]1(N)O[C@]1(C)S",
      "reaction_energy": 53,
      "barrier": 216,
      "error": 3
    },
    {
      "product": "CC(=S)C(N)(O)C(=N)F.CS",
      "reaction_energy": 81,
      "barrier": 217,
      "error": 3,
      "type": "loss of methanethiol"
    },
    {
      "product": "CS[C@@](N)(F)[C@@]1(O)N[C@@]1(C)S",
      "reaction_energy": 84,
      "barrier": 221,
      "error": 3
    },
    {
      "product": "CSC(N)(F)C(=N)C(C)=S.O",
      "reaction_energy": 60,
      "barrier": 260,
      "error": 3,
      "type": "loss of water"
    }
  ]
}

{
  "reactant": "C[C@@H]1C[C@]1(O)OC=O",
  "reactions_kj_mol": [
    {
      "product": "CC1CC1=O.O=CO",
      "reaction_energy": 93,
      "barrier": 120,
      "error": 1,
      "type": "loss of formic acid"
    },
    {
      "product": "C/C=C(/O)COC=O",
      "reaction_energy": -24,
      "barrier": 246,
      "error": 1
    },
    {
      "product": "CC(CC=O)C(=O)O",
      "reaction_energy": -108,
      "barrier": 248,
      "error": 2
    },
    {
      "product": "CC1C=C1O.O=CO",
      "reaction_energy": 185,
      "barrier": 254,
      "error": 1,
      "type": "loss of formic acid"
    }
  ]
}

{
  "reactant": "CCCC1=C=CCC=C1O",
  "reactions_kj_mol": [
    {
      "product": "CCCC1=C(O)CCC#C1",
      "reaction_energy": 50,
      "barrier": 211,
      "error": 2,
      "type": "[1,5] hydrogen shift"
    },
    {
      "product": "CCCC1=C=CCCC1=O",
      "reaction_energy": -61,
      "barrier": 243,
      "error": 2,
      "type": "[1,3] hydrogen shift"
    }
  ]
}

{
  "reactant": "Br.CC(=O)N/C=C/CCl",
  "reactions_kj_mol": [
    {
      "product": "CC(O)(Br)N/C=C/CCl",
      "reaction_energy": 21,
      "barrier": 46,
      "error": 3,
      "type": "addition"
    },
    {
      "product": "CC(=O)NCC(Br)CCl",
      "reaction_energy": -78,
      "barrier": 171,
      "error": 3,
      "type": "addition"
    }
  ]
}

{
  "reactant": "CC#C/C=C/CCl.COO",
  "reactions_kj_mol": [
    {
      "product": "CC=C=CC(CCl)OOC",
      "reaction_energy": -64,
      "barrier": 226,
      "error": 3,
      "type": "addition"
    }
  ]
}

{
  "reactant": "C1=CCC=C1.NC/C=C/CCl",
  "reactions_kj_mol": [
    {
      "product": "NC[C@@H]1[C@@H](CCl)[C@@H]2C=C[C@H]1C2",
      "reaction_energy": -121,
      "barrier": 82,
      "error": 3,
      "type": "[4+2] cycloaddition"
    },
    {
      "product": "NCC(CCCl)C1C=CC=C1",
      "reaction_energy": -93,
      "barrier": 132,
      "error": 3,
      "type": "addition"
    },
    {
      "product": "NC/C(=C/CCl)C1C=CCC1",
      "reaction_energy": -81,
      "barrier": 192,
      "error": 3,
      "type": "addition"
    }
  ]
}